Calculated reactions, lowest barriers found (electronic energies, gas phase; relative to separate molecules; products apart, ions in contact; closed-shell steps only)

{
  "reactant": "CN.CSCC=O",
  "reactions_kj_mol": [
    {
      "product": "CNC(O)CSC",
      "barrier": 101,
      "reaction_energy": -64,
      "error": 2,
      "type": "addition"
    },
    {
      "product": "COC(N)CSC",
      "barrier": 259,
      "reaction_energy": -41,
      "error": 2
    },
    {
      "product": "CSCC(O)CN",
      "barrier": 316,
      "reaction_energy": -74,
      "error": 2,
      "type": "addition"
    }
  ]
}

{
  "reactant": "C=CC[Si](C)(C)C",
  "reactions_kj_mol": [
    {
      "product": "C=CC.C=[Si](C)C",
      "barrier": 252,
      "reaction_energy": 221,
      "error": 2,
      "type": "loss of propene"
    },
    {
      "product": "C[Si](C)(C)C1CC1",
      "barrier": 277,
      "reaction_energy": 27,
      "error": 9
    },
    {
      "product": "C/C=C\\[Si](C)(C)C",
      "barrier": 328,
      "reaction_energy": 2,
      "error": 2,
      "type": "[1,3] hydrogen shift"
    },
    {
      "product": "C.C=CC=[Si](C)C",
      "barrier": 369,
      "reaction_energy": 192,
      "error": 2,
      "type": "loss of methane"
    },
    {
      "product": "C[Si]1(C)CCCC1",
      "barrier": 427,
      "reaction_energy": -47,
      "error": 2
    }
  ]
}

{
  "reactant": "ONC1=C=NCCC1",
  "reactions_kj_mol": [
    {
      "product": "N=C1C#[N+]CCC1.[OH-]",
      "barrier": 96,
      "reaction_energy": 79,
      "error": 9,
      "type": "dissociation"
    },
    {
      "product": "O/N=C1/C=NCCC1",
      "barrier": 115,
      "reaction_energy": -229,
      "error": 2,
      "type": "[1,3] hydrogen shift"
    },
    {
      "product": "C1=NCCCC12NO2",
      "barrier": 206,
      "reaction_energy": -144,
      "error": 2
    },
    {
      "product": "O/N=C1\\C=NCCC1",
      "barrier": 257,
      "reaction_energy": -218,
      "error": 3,
      "type": "[1,3] hydrogen shift"
    }
  ]
}

{
  "reactant": "CCNC(OCC)SC",
  "reactions_kj_mol": [
    {
      "product": "CC/N=C/SC.CCO",
      "barrier": 214,
      "reaction_energy": 42,
      "error": 3,
      "type": "loss of ethanol"
    },
    {
      "product": "C=C.CCNC(O)SC",
      "barrier": 300,
      "reaction_energy": 75,
      "error": 3,
      "type": "loss of ethylene"
    },
    {
      "product": "C=C.CCOC(N)SC",
      "barrier": 318,
      "reaction_energy": 86,
      "error": 3,
      "type": "loss of ethylene"
    }
  ]
}

{
  "reactant": "C#[N+][O-].CC(=O)CCl",
  "reactions_kj_mol": [
    {
      "product": "CC1(CCl)OC=NO1",
      "barrier": 59,
      "reaction_energy": -152,
      "error": 2,
      "type": "[3+2] cycloaddition"
    },
    {
      "product": "CC(=O)CCl.[C-]#[N+]O",
      "barrier": 167,
      "reaction_energy": 61,
      "error": 2,
      "type": "hydrogen shift, carried by another molecule"
    },
    {
      "product": "CC(O)(C#[N+][O-])CCl",
      "barrier": 169,
      "reaction_energy": -61,
      "error": 2,
      "type": "addition"
    },
    {
      "product": "CC(=O)C(Cl)/C=N\\O",
      "barrier": 192,
      "reaction_energy": -134,
      "error": 2,
      "type": "addition"
    },
    {
      "product": "CC(=O)CO/N=C\\Cl",
      "barrier": 221,
      "reaction_energy": -101,
      "error": 2
    }
  ]
}

{
  "reactant": "CC(=O)Oc1ccccc1.O=[O+][O-]",
  "reactions_kj_mol": [
    {
      "product": "CC(=O)OC1=C[C@H]2OOO[C@H]2C=C1",
      "barrier": 55,
      "reaction_energy": -92,
      "error": 3,
      "type": "[3+2] cycloaddition"
    },
    {
      "product": "CC(=O)OC1=CC=C[C@H]2OOO[C@@H]12",
      "barrier": 56,
      "reaction_energy": -95,
      "error": 3,
      "type": "cycloaddition"
    },
    {
      "product": "CC(=O)O[C@]12C=CC=C[C@H]1OOO2",
      "barrier": 59,
      "reaction_energy": -118,
      "error": 3,
      "type": "cycloaddition"
    },
    {
      "product": "CC(=O)Oc1cccc(OOO)c1",
      "barrier": 142,
      "reaction_energy": -187,
      "error": 9,
      "type": "addition"
    },
    {
      "product": "CC(=O)Oc1ccccc1OOO",
      "barrier": 143,
      "reaction_energy": -189,
      "error": 9,
      "type": "addition"
    },
    {
      "product": "CC(=O)Oc1ccc(OOO)cc1",
      "barrier": 144,
      "reaction_energy": -185,
      "error": 9,
      "type": "addition"
    }
  ]
}